Lowest calculated barriers found (gas phase, electronic energies; products apart; machine-learned potential)

reaction, barrier, reaction energy (eV)
CN(/C=C/F)C(C)(S)C=N>>C/[N+](=C\CF)C(C)([S-])C=N,1.65 ± 0.03,0.47 ± 0.03
CN(/C=C/F)C(C)(S)C=N>>C/N=C\CF.CC(=S)C=N,1.80 ± 0.03,0.49 ± 0.03
N=CCC(=O)C(=O)F>>C#N.C=C(O)C(=O)F,1.69 ± 0.02,0.44 ± 0.02
N=CCC(=O)C(=O)F>>F.O=C1CC=NC1=O,1.91 ± 0.03,0.33 ± 0.02
N=CCC(=O)C(=O)F>>N=CCC(=O)F.[C-]#[O+],1.99 ± 0.02,-0.13 ± 0.02
N=CCC(=O)C(=O)F>>N/C=C\C(=O)C(=O)F,2.33 ± 0.02,-0.56 ± 0.02
N=CCC(=O)C(=O)F>>C=C(O)C(=O)F.[C-]#[NH+],2.56 ± 0.02,1.11 ± 0.02
N=CCC(=O)C(=O)F>>N=C/C=C(/O)C(=O)F,2.94 ± 0.02,0.26 ± 0.02
N=CCC(=O)C(=O)F>>O=C(F)C1(O)CC=N1,3.06 ± 0.02,0.59 ± 0.02
N=CCC(=O)C(=O)F>>C#N.CC(=O)C(=O)F,4.22 ± 0.03,0.32 ± 0.02
CPC(N)N=O>>CP/[N+]([O-])=C/N,0.72 ± 0.02,-0.72 ± 0.02
CPC(N)N=O>>CP1C(N)[NH+]1[O-],1.02 ± 0.02,0.51 ± 0.02
CPC(N)N=O>>CPO/N=C/N,1.56 ± 0.02,-1.08 ± 0.02
CPC(N)N=O>>CP/C(N)=N\O,2.51 ± 0.02,-0.83 ± 0.02
CPC(N)N=O>>CP(CN)#[N+][O-],2.60 ± 0.02,-0.04 ± 0.09
CPC(N)N=O>>CN=O.NC=P,2.60 ± 0.02,1.02 ± 0.02
O=C=NC1(Cl)CCCO1>>O=C(Cl)/N=C1\CCCO1,0.84 ± 0.03,-0.01 ± 0.03
O=C=NC1(Cl)CCCO1>>Cl.O=C=NC1=CCCO1,1.29 ± 0.03,0.77 ± 0.03
O=C=NC1(Cl)CCCO1>>O=C1N=C(Cl)CCCO1,1.92 ± 0.03,0.15 ± 0.03
O=C=NC1(Cl)CCCO1>>ClC1=CCCO1.N=C=O,2.32 ± 0.03,0.98 ± 0.03
O=C=NC1(Cl)CCCO1>>ClC1=CCCO1.N#CO,2.34 ± 0.03,2.05 ± 0.03
O=C=NC1(Cl)CCCO1>>O=CCC/C(Cl)=N\C=O,2.52 ± 0.03,0.75 ± 0.03
O=C=NC1(Cl)CCCO1>>C=CCC(O)(Cl)N=C=O,3.63 ± 0.03,0.37 ± 0.03